Substituent effects on [R]COC(C)=S ([1,3] hydrogen shift), computed (electronic energies, gas phase; closed-shell steps only; lowest routes found; ±2 kJ/mol)

R = ethynyl: C#CCOC(C)=S → C#CCOC(=C)S

barrier relative to R = H, reaction energy (kJ/mol)
methylsulfonyl: -29, 68
methyl: -2, 72
methoxy: -1, 71
H: 0, 75
amino: 2, 76
chloromethyl: 2, 78
cyanomethyl: 2, 70
aminomethyl: 3, 73
2-hydroxyethyl: 3, 72
trifluoromethyl: 4, 75
2-oxopropyl: 5, 79
dihydroxyboryl: 5, 70
bromo: 5, 66
chloro: 5, 76
trimethylsilyl: 6, 73
ethyl: 6, 71
isopropyl: 7, 72
allyl: 8, 75
acetyl: 9, 72
carboxymethyl: 9, 73
propargyl: 9, 70
4-pyridyl: 9, 72
methylthio: 10, 75
trifluoromethoxy: 10, 66
4-methylphenyl: 10, 72
cyclopropyl: 10, 72
silyl: 10, 75
propynyl: 11, 73
difluoromethyl: 13, 73
ethynyl: 13, 73
methoxycarbonyl: 13, 77
hydroxy: 13, 85
fluoro: 14, 65
methoxymethyl: 14, 76
2-furyl: 15, 71
carboxy: 17, 78
(R = H: 263 kJ/mol)